Isomers by computed energy, kcal/mol (gas phase, electronic energies; best shapes found; from a machine-learned potential, ±0.6 kcal/mol)

CC1=CC(C=O)SC1=N  0.0
C[C@H](C#N)[C@@H]1S[C@H]1C=O  9.0
C/C(C#N)=C/C(S)C=O  9.3
C/C(C#N)=C/C(S)=C\O  13.5
CC(=C=N)/C=C(\S)C=O  25.9
CC(=C=NC=O)/C=C/S  33.1
CC1=C=N[C@H]2O[C@@H]1[C@H]2S  86.4

---

NSCC1=C[C@H](N)C[C@@H]1O  0.0
CC1(O)NSC/C1=C\CN  3.3
C/C(O)=C(\C=C\N)CSN  4.6